CC#Cc1ccc[nH]1 with 9 partners: lowest calculated barriers found (gas phase, no zero-point energy; reactants and products apart; from a machine-learned potential, ±0.8 kcal/mol)

- ozone → CC#CC1=C[C@H]2OOO[C@H]2N1 (barrier 2.6 kcal/mol, reaction energy -38.5 kcal/mol)
- phosphaethene → CC#C[C@]12C=C[C@H](N1)PC2 (barrier 13.4 kcal/mol, reaction energy -8.2 kcal/mol)
- formonitrile oxide → CC#CC1=C[C@H]2C=NO[C@H]2N1 (barrier 17.4 kcal/mol, reaction energy -25.3 kcal/mol)
- hydrogen chloride → CC#CC1=NCC=C1.Cl (barrier 20.3 kcal/mol, reaction energy +16.1 kcal/mol)
- dimethylborane → CC#C[C@H]1NC=C[C@@H]1B(C)C (barrier 21.1 kcal/mol, reaction energy -4.1 kcal/mol)
- cyclopentadiene → CC1=C(c2ccc[nH]2)[C@H]2C=C[C@@H]1C2 (barrier 22.3 kcal/mol, reaction energy -32.4 kcal/mol)
- vinyl alcohol → C/C(=C\c1ccc[nH]1)CC=O (barrier 27.8 kcal/mol, reaction energy -42.1 kcal/mol)
- methyl vinyl ether → CO[C@H]1CC(C)=C=C2NC=C[C@H]21 (barrier 32.2 kcal/mol, reaction energy +6.3 kcal/mol)
- silane → CC=C=C1NC=CC1[SiH3] (barrier 40.1 kcal/mol, reaction energy -2.8 kcal/mol)